Computed reactions, easiest found (gas phase, electronic energies; relative to separate molecules; products apart, ions in contact; closed-shell steps only)

From C=C(C)[C@H](C)O[C@H](N)Br
  C=C(C)C(C)OC=[NH2+].[Br-]   energy change 13 ± 3 kJ/mol   barrier 37 ± 3 kJ/mol  (dissociation)
  C=C(C)C(C)Br.NC=O   energy change -25 ± 3 kJ/mol   barrier 153 ± 3 kJ/mol
  CC=C(C)C.NC(=O)Br   energy change -45 ± 3 kJ/mol   barrier 187 ± 3 kJ/mol
  C=C(C)C(C)O.N=CBr   energy change 76 ± 3 kJ/mol   barrier 263 ± 3 kJ/mol

---

From C=CC(=N)CO
  C=CC1(N)CO1   energy change 64 ± 2 kJ/mol   barrier 192 ± 2 kJ/mol
  OCC1=CCN1   energy change 97 ± 2 kJ/mol   barrier 242 ± 2 kJ/mol  (ring closure (ring of 4))
  C=O.CC=C=N   energy change 130 ± 2 kJ/mol   barrier 264 ± 2 kJ/mol  (loss of formaldehyde)
  C/C=C1/NC1O   energy change 108 ± 2 kJ/mol   barrier 320 ± 9 kJ/mol
  C=CC=N.C=O   energy change 99 ± 2 kJ/mol   barrier 441 ± 2 kJ/mol  (loss of formaldehyde)
  C=C.N#CCO   energy change 68 ± 2 kJ/mol   barrier 447 ± 9 kJ/mol  (loss of ethylene)

---

From C=C(C#N)SC.CN(C)C(O)=S
  CSC(C#N)CCN(C)C(O)=S   energy change -108 ± 4 kJ/mol   barrier 321 ± 4 kJ/mol  (addition)

---

From C=CC(O)C1=CCC1
  C=CC(=C)C(O)C=C   energy change -38 ± 1 kJ/mol   barrier 151 ± 1 kJ/mol  (ring opening)
  C#C.OC=C1CCC1   energy change 147 ± 1 kJ/mol   barrier 285 ± 2 kJ/mol  (loss of acetylene)
  C=CC1OC12CCC2   energy change 14 ± 1 kJ/mol   barrier 287 ± 1 kJ/mol
  O[C@H]1CC[C@H]2CC=C21   energy change -29 ± 1 kJ/mol   barrier 322 ± 1 kJ/mol
  C=C=CC1=CCC1.O   energy change 77 ± 1 kJ/mol   barrier 328 ± 1 kJ/mol  (loss of water)
  C1=CCC1.C=CC=O   energy change 58 ± 1 kJ/mol   barrier 365 ± 2 kJ/mol

---

From CCC(C)O/N=C/OC
  C/C=C\C.COCN=O   energy change 168 ± 3 kJ/mol   barrier 275 ± 3 kJ/mol

---

From C[C@]1(N)CCC[C@H](Cl)C1
  CC1(N)CC=CCC1.Cl   energy change 86 ± 3 kJ/mol   barrier 258 ± 3 kJ/mol  (loss of hydrogen chloride)
  C[C@]1(N)CCC[C@@H]1CCl   energy change 38 ± 3 kJ/mol   barrier 312 ± 3 kJ/mol
  C[C@]1([NH3+])[CH-]CC[C@H](Cl)C1   energy change 324 ± 3 kJ/mol   barrier 326 ± 3 kJ/mol  ([1,3] hydrogen shift)
  CC(=N)CCCC(C)Cl   energy change 62 ± 3 kJ/mol   barrier 435 ± 3 kJ/mol

---

From C=COC(=O)CS
  C=CO.O=C1CS1   energy change 140 ± 2 kJ/mol   barrier 211 ± 2 kJ/mol
  CC1OC(=O)CS1   energy change -78 ± 2 kJ/mol   barrier 217 ± 2 kJ/mol
  O=CCC(=O)CS   energy change -3 ± 2 kJ/mol   barrier 235 ± 2 kJ/mol  ([1,3] shift of a group)
  C#C.O=C(O)CS   energy change 123 ± 2 kJ/mol   barrier 261 ± 2 kJ/mol  (loss of acetylene)
  CC=O.O=C=CS   energy change 107 ± 2 kJ/mol   barrier 263 ± 2 kJ/mol  (loss of acetaldehyde)
  C=CO/C(O)=C\S   energy change 108 ± 2 kJ/mol   barrier 305 ± 2 kJ/mol  ([1,3] hydrogen shift)
  C=CO.O=C=CS   energy change 145 ± 2 kJ/mol   barrier 309 ± 2 kJ/mol

---

From C=CNC(C)C(C)=C(C)C
  C=CC(C)=C(C)C.CC=N   energy change 55 ± 3 kJ/mol   barrier 215 ± 3 kJ/mol
  C=C(C)/C(C)=C/C.C=CN   energy change 61 ± 3 kJ/mol   barrier 277 ± 9 kJ/mol